[4+2] cycloaddition: 12 computed examples (gas phase, no zero-point energy; relative to separate molecules; ±0.8 kcal/mol)

reaction energy in kcal/mol
C=NC(=S)Cl.FC1=NCSC1>>FC12CSCN1CN=C(Cl)S2  -30.5
CC(=S)/N=C/Cl.C[C@H]1C(=O)[C@@H]1F>>CC1=N[C@H](Cl)O[C@@]2(S1)[C@H](C)[C@H]2F  -40.7
C=Nc1ccsn1.N/C=C(\F)NO>>N[C@H]1N2SC=CC2=NC[C@]1(F)NO  -29.0
C=CSC(N)O.N/C(C=S)=C/F>>NC1=CS[C@H](S[C@H](N)O)C[C@@H]1F  -43.9
C=C=C(S)C=C.N/C=C/C=C/P>>C=C1C(S)=CC[C@H](/C=C/P)[C@H]1N  -51.1
B/N=C(\Cl)CC.C=Nc1ccsn1>>BN1CN=C2C=CSN2C1(Cl)CC  -19.5
C=CCC1CO1.O=C1SCC1=S>>C1SC2=C1SC[C@H](C[C@@H]1CO1)O2  -13.7
C=CSC(N)O.N/C(C=S)=C/F>>NC1=CSC[C@H](S[C@@H](N)O)[C@@H]1F  -44.2
C=C=C(S)C=C.N/C=C/C=C/P>>C=C1C(S)=CC[C@H](P)[C@H]1/C=C/N  -55.7
C=CP.O=Cc1ccco1>>O=C[C@]12C=C[C@H](C[C@@H]1P)O2  -9.4
C1=C[C@H]2N[C@H]2S1.C=C1CNC1=C>>C1NC2=C1C[C@@H]1[C@H]3N[C@H]3S[C@@H]1C2  -34.1
C=CP.O=Cc1ccco1>>P[C@H]1C[C@H]2C=COC2=CO1  -3.6